Lowest calculated barriers found (electronic energies, gas phase; products apart; ±0.018 eV)

product, barrier, reaction energy (eV)

CC1=C(N)C1=S
CC1=C(S)C1=N	1.54	0.67
CC1=C(N)S[C]1	3.07	1.49
C=C1C(=N)C1=S.[H][H]	3.80	2.72